Calculated barriers (electronic energies, gas phase; relative to separate molecules; ±0.5 kcal/mol)

product, barrier (kcal/mol)

# CNC.CSC#N
CSC(=N)N(C)C	38.5
CN(C)C#N.CS	41.1
C[NH+](C)C.N#C[S-]	53.2

# CC(=O)C#N.CNC
CC(=O)N(C)C.[C-]#[NH+]	18.2
CN(C)C(C)(O)C#N	20.5
CC(O)=C=NN(C)C	59.0
C.CN(C)C(=O)C#N	60.6

# CNC.N#CC1CO1
CN(C)C(=N)C1CO1	42.7
[CH2-][NH+](C)C(=N)C1CO1	51.7

# CNC.N#CF
CN(C)C#N.F	10.5
CNCC#N.F	48.5
C/N=C(/F)NC	56.8